Calculated reaction path (gas phase, no zero-point energy; ±3 kJ/mol)

CC#CC(C)(P)C(F)=C=S → CC(P)=C=C(C)SC#CF ([3,3] sigmatropic shift)

Reactant (Å):
C -1.597 -0.465 2.801
C -0.808 -0.324 1.583
C -0.158 -0.210 0.572
C 0.650 -0.058 -0.635
C 0.913 -1.419 -1.299
P 2.309 0.654 -0.079
C -0.049 0.854 -1.597
F 0.595 1.044 -2.771
C -1.203 1.462 -1.404
S -2.560 2.183 -1.159
H -0.982 -0.850 3.612
H -2.002 0.498 3.107
H -2.427 -1.150 2.645
H -0.031 -1.887 -1.570
H 1.514 -1.292 -2.197
H 1.443 -2.070 -0.605
H 1.816 1.931 0.265
H 2.743 1.061 -1.361

Transition state (Å), 165 kJ/mol above it:
C -2.030 0.041 2.315
C -1.197 0.191 1.088
C -0.089 -0.248 0.638
C 0.876 -0.310 -0.329
C 1.035 -1.600 -1.117
P 2.488 0.498 0.118
C 0.046 0.889 -1.729
F 0.912 0.835 -2.710
C -1.076 1.391 -1.425
S -2.116 1.386 -0.164
H -1.431 -0.365 3.126
H -2.431 1.006 2.623
H -2.866 -0.629 2.122
H 0.059 -2.018 -1.355
H 1.580 -1.419 -2.041
H 1.595 -2.325 -0.528
H 1.954 1.757 0.462
H 2.855 0.883 -1.188

Product (Å), at 91 kJ/mol:
C -2.018 0.166 2.072
C -1.294 0.374 0.774
C -0.136 -0.139 0.455
C 1.035 -0.598 0.094
C 1.220 -1.906 -0.634
P 2.575 0.277 0.571
C -0.423 1.518 -2.613
F 0.365 1.562 -3.620
C -1.168 1.484 -1.670
S -2.203 1.432 -0.346
H -1.408 -0.435 2.740
H -2.227 1.122 2.552
H -2.968 -0.345 1.909
H 0.261 -2.379 -0.830
H 1.726 -1.735 -1.585
H 1.840 -2.585 -0.049
H 1.995 1.537 0.823
H 2.992 0.612 -0.740

Changing bonds at start, saddle and product (Å; atoms numbered as listed): C4–C7 1.50, 2.02, 3.73; C2–S10 4.11, 1.96, 1.79


CC1=C=CSC(Br)C1 → Br.CC1=C=CSC=C1 (loss of hydrogen bromide)

Reactant (Å):
C 0.908 -1.869 -0.777
C 0.306 -0.514 -0.617
C -0.740 -0.021 -1.260
C -1.797 0.713 -0.960
S -2.116 0.647 0.784
C -0.419 1.013 1.313
Br -0.136 2.963 1.440
C 0.766 0.392 0.504
H 1.973 -1.797 -1.010
H 0.821 -2.423 0.160
H 0.418 -2.430 -1.567
H -2.299 1.439 -1.577
H -0.384 0.688 2.349
H 1.383 -0.188 1.194
H 1.380 1.209 0.133

Transition state (Å), 156 kJ/mol above it:
C 0.959 -1.877 -0.817
C 0.305 -0.562 -0.576
C -0.712 -0.038 -1.268
C -1.773 0.669 -0.939
S -2.126 0.665 0.818
C -0.582 0.550 1.404
Br 0.453 3.340 0.873
C 0.620 0.260 0.616
H 2.015 -1.738 -1.054
H 0.908 -2.494 0.081
H 0.487 -2.404 -1.642
H -2.303 1.423 -1.501
H -0.499 0.728 2.470
H 1.443 -0.095 1.234
H 0.872 1.394 0.406

Product (Å), at 24 kJ/mol:
C 0.992 -1.906 -0.886
C 0.290 -0.662 -0.445
C -0.675 -0.023 -1.126
C -1.712 0.729 -0.743
S -2.159 0.583 0.941
C -0.579 0.282 1.602
Br 0.683 3.647 -0.085
C 0.502 -0.143 0.902
H 2.053 -1.713 -1.052
H 0.916 -2.677 -0.119
H 0.563 -2.277 -1.814
H -2.171 1.526 -1.308
H -0.533 0.437 2.672
H 1.450 -0.254 1.412
H 0.446 2.268 0.156

Bond lengths, start to saddle to product (Å; atoms in order): C6–Br7 1.97, 3.02, 3.97; C8–H15 1.09, 1.18, 2.52; Br7–H15 2.66, 2.04, 1.42


C/C=C(\O)[C@@]1(N)N=C[C@@H](C)N1 → C/C=C(O)/C(N)=N\CC(C)=N

Reactant (Å):
C 0.556 3.358 -1.120
C 0.984 1.925 -0.995
C 0.395 1.043 -0.186
O -0.670 1.326 0.619
C 0.772 -0.417 -0.060
N 2.009 -0.681 -0.756
N 0.879 -0.745 1.379
C 0.034 -1.657 1.636
C -0.835 -2.088 0.485
C -2.310 -1.813 0.751
N -0.300 -1.266 -0.599
H -0.228 3.486 -1.868
H 0.187 3.763 -0.175
H 1.394 3.984 -1.420
H 1.776 1.565 -1.632
H -0.978 2.212 0.419
H 2.725 -0.053 -0.411
H 2.308 -1.618 -0.513
H -0.058 -2.071 2.634
H -0.697 -3.155 0.289
H -2.451 -0.750 0.938
H -2.664 -2.380 1.613
H -2.904 -2.095 -0.117
H 0.058 -1.807 -1.371

Transition state (Å), 230 kJ/mol above it:
C 0.963 3.477 -1.152
C 1.145 1.995 -1.006
C 0.468 1.244 -0.132
O -0.498 1.726 0.699
C 0.624 -0.253 0.059
N 1.675 -0.756 -0.827
N 0.752 -0.620 1.441
C -0.159 -1.582 1.670
C -1.088 -1.740 0.571
C -2.344 -2.528 0.506
N -0.643 -0.931 -0.376
H 0.181 3.724 -1.874
H 0.709 3.960 -0.206
H 1.883 3.944 -1.501
H 1.839 1.496 -1.664
H -0.617 2.661 0.516
H 2.528 -0.258 -0.594
H 1.850 -1.714 -0.543
H -0.428 -1.873 2.679
H 0.038 -2.743 1.135
H -3.190 -1.844 0.589
H -2.383 -3.233 1.333
H -2.440 -3.076 -0.429
H -0.874 -1.010 -1.353

Product (Å), at 19 kJ/mol:
C 0.432 3.012 -1.283
C 1.133 1.722 -0.991
C 0.864 0.938 0.060
O -0.069 1.233 1.013
C 1.567 -0.353 0.302
N 2.858 -0.375 -0.205
N 1.127 -1.413 0.859
C -0.254 -1.567 1.248
C -1.259 -1.603 0.120
C -2.652 -1.976 0.551
N -0.909 -1.326 -1.071
H -0.425 2.861 -1.944
H 0.073 3.511 -0.382
H 1.102 3.710 -1.780
H 1.852 1.351 -1.706
H -0.554 2.010 0.728
H 3.386 0.473 -0.082
H 3.351 -1.211 0.064
H -0.583 -0.797 1.948
H -0.336 -2.520 1.777
H -3.017 -1.274 1.301
H -2.656 -2.966 1.007
H -3.337 -1.975 -0.296
H -1.711 -1.400 -1.696

Changing bonds at start, saddle and product (Å; atoms numbered as listed): C5–N11 1.47, 1.50, 2.99; C9–H20 1.09, 1.61, 2.11; C8–H20 2.14, 1.29, 1.09